Loss of ethanol, calculated barrier and reaction energy (electronic energies, gas phase; products apart; closed-shell steps only; from a machine-learned potential, ±0.5 kcal/mol)

barrier, reaction energy in kcal/mol
CCON(C)[SiH2]CC | CC/[SiH]=N/C.CCO | 68 | 2
CCON(C)[SiH2]CC | C=N[SiH2]CC.CCO | 57 | -15
C#CC(C)(CCC)OCC | C#C/C(C)=C/CC.CCO | 69 | 14
COC(=O)COCOCCO | CCO.COC(=O)COC=O | 91 | -12
COCOCCO | CCO.COC=O | 92 | -11
CP(C)COCOCCO | CCO.CP(C)COC=O | 91 | -12